Computed reactions and their energies (gas phase, electronic energies; relative to the pair in contact; products in contact; from a machine-learned potential, ±0.6 kcal/mol)

# SCc1cccs1.[Cl-]

| product | reaction energy (kcal/mol) | kind |
|---|---|---|
| ClCc1cccs1.[SH-] | 24.0 | substitution at carbon |
| SC=C=C/C=C\S.[Cl-] | 45.5 |  |
| [S-]/C(=C\C=C/Cl)CS | 28.9 |  |

# COCCN=[N+]=[N-].[Br-]

| product | reaction energy (kcal/mol) | kind |
|---|---|---|
| COCCBr.[N-]=[N+]=[N-] | 18.7 | substitution at carbon |
| COCC[N-]Br.N#N | 15.8 | substitution at nitrogen |

# CN=[N+]=[N-].[Cl-]

| product | reaction energy (kcal/mol) | kind |
|---|---|---|
| CCl.[N-]=[N+]=[N-] | 10.5 | substitution at carbon |
| C[N-]Cl.N#N | 15.0 | substitution at nitrogen |